Isomers, calculated energies in kcal/mol (gas phase, no zero-point energy; best shapes found; ±0.5 kcal/mol)

| isomer | energy |
|---|---|
| CCSCNC=O | 0.0 |
| CCSC(N)C=O | 13.3 |
| CCS[C@H]1N[C@@H]1O | 32.7 |
| CCS/C=[NH+]/[CH-]O | 52.5 |

| isomer | energy |
|---|---|
| CC(=S)SSN | 0.0 |
| C=C(S)SSN | 8.1 |
| CC1([S-])[NH2+]SS1 | 36.1 |